Isomers, calculated energies in kcal/mol (electronic energies, gas phase; best shapes found; machine-learned potential, ±0.5 kcal/mol)

CC1=CC(OC(=O)CC2CC2)=CC1  0.0
C=CC(C#CC)OC(=O)CC(=C)C  26.7
C=CC=C=C(C)OC(=O)CC1CC1  32.9
C=CC(C#CC)OC(=O)CC1CC1  35.1
C=C=C1[C@@H](C)[C@H]1OC(=O)CC1CC1  51.0